Computed activation energies (electronic energies, gas phase; relative to separate molecules; closed-shell steps only; machine-learned potential)

From O=CN1COC=C=C1S

| product | barrier (kcal/mol) |
|---|---|
| O=CN1COC=CC1=S | 10.8 ± 0.6 |
| O/C=N/COC=C=C=S | 23.8 ± 0.6 |
| C#C/C(S)=N/C=O.C=O | 31.0 ± 0.6 |
| C=NC=O.O=CC#CS | 31.2 ± 0.6 |
| C#CC(=S)N(C=O)CO | 52.0 ± 0.7 |

---

From C[SiH2][C@H](F)[C@](O)(S)N(C)C

| product | barrier (kcal/mol) |
|---|---|
| C[SiH2]C(F)C(=O)N(C)C.S | 18.7 ± 0.7 |
| C[SiH2][C@H](F)[C@](O)([S-])[NH+](C)C | 25.4 ± 0.7 |
| C[SiH2]C(F)C(=S)N(C)C.O | 34.0 ± 0.7 |
| CNC.C[SiH2]C(F)C(=O)S | 34.3 ± 0.7 |
| C[SiH2]/C(F)=C(/S)N(C)C.O | 51.1 ± 0.7 |

---

From B[C@]1(C)[C@H](C)[C@@]1(F)OC

| product | barrier (kcal/mol) |
|---|---|
| COC1(F)[C@@H](C)B[C@@H]1C | 32.1 ± 0.6 |
| B/C(C)=C(/C)C(F)OC | 60.8 ± 0.7 |
| BC(C)/C(F)=C/C.C=O | 69.1 ± 0.6 |

---

From OP1CCC1=S.S=CCC1=CC1

| product | barrier (kcal/mol) |
|---|---|
| OP1CC=C1S[C@H]1C[C@@H]1CC=S | 12.7 ± 0.9 |
| OP1CC[C@]1(S)[C@H]1C=C1CC=S | 14.2 ± 0.8 |
| OP1CC[C@H]1S[C@H]1C=C1CC=S | 15.8 ± 0.8 |

---

From NC(O)SNO.NC/C(O)=C/Cl

| product | barrier (kcal/mol) |
|---|---|
| NC[C@](O)(CCl)O[C@@H](N)SNO | 42.6 ± 0.8 |
| NC[C@H](O)[C@@H](Cl)N(O)S[C@@H](N)O | 58.3 ± 2.2 |
| NC[C@H](O)[C@@H](Cl)N[C@H](O)SNO | 80.8 ± 0.9 |

---

From COCCC[Se](C)=O

| product | barrier (kcal/mol) |
|---|---|
| [CH2-][Se+](O)CCCOC | 42.2 ± 0.6 |
| COCC[CH-][Se+](C)O | 43.3 ± 0.6 |

---

From CO[C@H]1C=C=C(C)[C@@H](N)N1

| product | barrier (kcal/mol) |
|---|---|
| CC#C/C=C/OC.N=CN | 33.1 ± 0.7 |
| C=C=C(C)C(N)/N=C/OC | 49.1 ± 0.8 |
| CC1=C=CC=NC1N.CO | 53.7 ± 0.7 |
| COC(N)C=C=C(C)C=N | 73.1 ± 0.7 |

---

From CN[C@H](C)C[C@@H](C)O

| product | barrier (kcal/mol) |
|---|---|
| C/C=C/C(C)O.CN | 70.7 ± 0.6 |
| C=CCC(C)NC.O | 73.2 ± 0.6 |
| C/C=C\C(C)NC.O | 75.7 ± 0.6 |
| C/C=C/C(C)NC.O | 77.5 ± 0.6 |
| CC=O.CNC(C)C | 93.8 ± 0.6 |